Computed reactions and their energies (gas phase, electronic energies; products apart; closed-shell steps only; ±0.02 eV)

# C=C(C)N(CO)SCC

| product | reaction energy (eV) |
|---|---|
| C=O.CCSN=C(C)C | 0.40 |
| CC(C)=NCO.CC=S | 0.44 |
| C=C(C)NSCC.C=O | 0.77 |
| [CH-]=C(C)[NH+](CO)SCC | 3.36 |

# CC(C)(F)CC(F)=S

| product | reaction energy (eV) |
|---|---|
| CC(C)=CC(F)=S.F | 0.56 |
| C=C(C)F.C=C(F)S | 1.60 |
| C=C(C)C.FC(F)=S | 1.14 |
| C=C(C)CC(F)=S.F | 0.75 |
| CC(C)(F)C=C=S.F | 0.95 |
| CC(C)(F)/C=C(/F)S | 0.51 |
| C[C@]1(F)C[C@](F)(S)C1 | 0.39 |